Calculated reaction path (electronic energies, gas phase; machine-learned potential, ±1.4 kcal/mol)

CB(ON)C(O)/C(C)=C/O → C/C(=C\O)C(N)O.CB=O

22
reactant, positions in Å
C 0.15 -0.13 2.71
B 0.72 -0.01 1.26
O 1.76 -0.84 0.97
N 2.38 -0.67 -0.33
C 0.13 0.99 0.17
O -0.78 1.95 0.73
C -0.61 0.22 -0.89
C -1.74 -0.65 -0.47
C -0.24 0.36 -2.16
O -0.83 -0.34 -3.18
H 0.38 0.78 3.29
H 0.58 -0.97 3.26
H -0.93 -0.22 2.71
H 3.13 -1.36 -0.28
H 1.70 -1.05 -0.99
H 0.96 1.53 -0.31
H -0.63 2.01 1.67
H -2.30 -1.02 -1.33
H -2.42 -0.09 0.18
H -1.39 -1.52 0.10
H 0.57 1.03 -2.45
H -0.52 -0.01 -4.02

22
transition state, 42.4 kcal/mol above the reactant
C 0.03 -0.62 2.60
B 0.83 -0.36 1.26
O 1.91 -0.80 0.79
N 2.73 0.13 -1.27
C 0.04 0.94 0.28
O -0.71 1.77 1.10
C -0.79 0.24 -0.70
C -2.10 -0.35 -0.29
C -0.29 0.12 -1.94
O -0.96 -0.58 -2.90
H 0.26 0.19 3.30
H 0.33 -1.56 3.05
H -1.05 -0.60 2.44
H 3.50 0.15 -0.60
H 2.65 -0.88 -1.45
H 0.94 1.40 -0.14
H -0.12 2.28 1.66
H -2.69 -0.59 -1.17
H -2.65 0.34 0.34
H -1.95 -1.28 0.27
H 0.66 0.56 -2.22
H -0.50 -0.48 -3.73

22
product, -46.5 kcal/mol relative to the reactant
C 0.64 -0.58 2.85
B 1.64 -0.86 1.73
O 2.44 -1.11 0.86
N 0.88 -1.13 -1.89
C -0.17 1.57 0.10
O -0.82 1.92 1.26
C -0.53 0.52 -0.64
C -1.72 -0.34 -0.31
C 0.28 0.19 -1.86
O -0.59 0.30 -2.97
H 0.92 0.33 3.38
H 0.61 -1.40 3.55
H -0.36 -0.42 2.43
H 1.62 -1.19 -1.19
H 0.19 -1.83 -1.67
H 0.68 2.19 -0.18
H -0.53 2.80 1.52
H -2.39 -0.39 -1.17
H -2.26 0.06 0.54
H -1.41 -1.36 -0.07
H 1.10 0.91 -1.94
H -0.14 -0.17 -3.69

Bond lengths, start to saddle to product (Å; atoms in order): B2–C5 1.59, 1.81, 3.44; O3–N4 1.45, 2.40, 3.16; N4–C9 3.36, 3.09, 1.45